Easiest reactions found, calculated (gas phase, electronic energies; closed-shell steps only)

{"reactant": "CN(C)/N=C\\C=C/c1ccc(N)cc1", "reactions_kcal_mol": [{"product": "CN(C)N=C=C/C=C1/C=CC(N)=CC1", "barrier": 82, "reaction_energy": 37, "error": 2, "type": "[1,5] hydrogen shift"}]}